Ring closure (ring of 5), calculated barrier and reaction energy (gas phase, electronic energies; machine-learned potential)

barrier, reaction energy in kcal/mol
- CC(=O)C(=C=O)N=C=N → CC(=O)c1[n+]#c[nH]c1[O-]: 43.3 ± 0.8, 28.7 ± 0.6
- C/C=C\P(N)C(=N)C(=O)F → CC1C=P(N)=C(C(=O)F)N1: 43.9 ± 2.1, 25.9 ± 2.1
- NS/C(Br)=C1\C(=S)CN1SN → NSN1CC2([S-])[NH2+]SC(Br)=C12: 32.1 ± 0.8, 31.5 ± 0.8
- C=C(N)C=C=N → NC1=C[C]NC1: 41.7 ± 0.4, 11.7 ± 0.4